Calculated relative energies of isomers, kcal/mol (electronic energies, gas phase; best shapes found)

C/N=C(C)/C(/C=C/F)=N/C  0.0
C=C(F)C(=N\C)/C(C)=N/C  1.6 ± 0.7
C=NC(/C=C/F)=C(\C)NC  7.2 ± 0.7
C=N[C@@]1(/C(C)=N/C)C[C@@H]1F  13.1 ± 0.7
C=N[C@]1(C)N(C)[C@]12C[C@@H]2F  35.1 ± 0.7

---

C=C/N=C/C=C\C=S  0.0
C=C=N/C=C/C=C/S  9.1 ± 0.6
C=C=NC/C=C\C=S  13.5 ± 0.6
C=C1N[C@H]2C(S)=C[C@@H]12  20.2 ± 0.6
C=C=N[C@@H]1C=C[C@H]1S  23.2 ± 0.6
C#C/N=C/C(S)C=C  26.9 ± 0.6

---

N=C(O)/C(O)=N\C=S  0.0
O=C1N[C@@H]2O[C@H]1NS2  1.7 ± 0.6
OC1=NC(O)SN=C1  2.1 ± 0.6
OC1=N[C@@H]2O[C@H]1NS2  12.0 ± 0.6
O[C@@H]1N=CO[C@H]1N=S  30.7 ± 2.1

---

CC12CCCC1=CCCS2  0.0
CC1=CCC/C1=C/CCS  14.6 ± 0.7
CC1=C(CCC=S)CCC1  15.7 ± 0.7
C=C/C=C1/CCCC1(C)S  16.7 ± 0.7

---

NSC(N)(F)O/N=N/O  0.0
NSC(N)(F)O/N=[NH+]\[O-]  7.4 ± 0.7
NSC(N)(F)ON1NO1  49.5 ± 0.7

---

SCC1C=CC=C1  0.0
C#CC/C=C/CS  32.6 ± 0.5
C=C1CC1/C=C/S  36.3 ± 0.5
SC/C=C/C1C=C1  51.1 ± 0.5

---

CC(=O)/C(C=O)=C(\C)Br  0.0
C=C(Br)/C(C=O)=C(/C)O  5.6 ± 0.6
C=C(O)/C(C=O)=C(\C)Br  12.1 ± 0.6
CC1=C(C=O)C(C)(Br)O1  16.9 ± 0.6

---

CC1=CCC(S)=C1  0.0
C=CC(C)C=C=S  25.7 ± 0.5
C[C@@H]1C(=C=S)[C@H]1C  34.9 ± 0.5
C=CC(C)C#CS  38.5 ± 0.5
C[C@@H]1[C@@H]2C[C@@]12[C]S  80.8 ± 0.5

---

C=C1C(C(=O)O)=C(O)C1C  0.0
C=C=C(C(=O)O)/C(O)=C/C  12.9 ± 0.4
C=CC1(O)C(C)=C1C(=O)O  32.4 ± 0.4
C=C=C1C(=O)C(C)C1(O)O  33.2 ± 0.4

---

C=Cc1cccc(C(C)=O)c1  0.0
C=Cc1cccc(CC=O)c1  8.6 ± 0.4
C=Cc1cccc(C2CO2)c1  29.6 ± 0.4